Easiest reactions found, calculated (gas phase, no zero-point energy; products apart; from a machine-learned potential, ±0.8 kcal/mol)

From C=CCC(O)(C#N)C(C)(C)C
- C=CC.CC(C)(C)C(=O)C#N: ΔE 15.4 kcal/mol, barrier 44.5 kcal/mol
- C[C@H]1C[C@@](C#N)(C(C)(C)C)O1: ΔE 3.8 kcal/mol, barrier 66.4 kcal/mol
- C=C(C)C.C=CCC(O)=C=N: ΔE 55.4 kcal/mol, barrier 75.8 kcal/mol
- CC(C)(C)C1(C#N)CCCO1: ΔE -9.5 kcal/mol, barrier 76.9 kcal/mol
- C=C=C.CC(C)(C)C(O)=C=N: ΔE 66.6 kcal/mol, barrier 85.1 kcal/mol
- C[C@H]1CC(C)(C)[C@@](O)(C#N)C1: ΔE -16.7 kcal/mol, barrier 91.6 kcal/mol
- C=CCC(=O)C#N.CC(C)C: ΔE 19.4 kcal/mol, barrier 92.6 kcal/mol